Isomers, calculated energies in kcal/mol (gas phase, no zero-point energy; best shapes found; ±0.6 kcal/mol)

C=C1B(F)[C@@H](C)C[C@@H]1C < C=CCB(C=C)C(C)F < C=C(C)C(=C)BC(C)F < C=C1B([C@H](C)F)C[C@@H]1C < C=C(/B=C(\C)F)C(C)C < C=CC(C)C/B=C(\C)F
0.0, 60.8, 65.5, 66.3, 88.5, 93.5

CC1=C(S)CO[SiH2]O1 < CC1O[SiH2]OC=C1S < CC1O[SiH2]OCC1=S < C=CC(=S)CO[SiH2]O < C[C@H]1O[SiH]=[O+]C[C@H]1[S-]
0.0, 0.9, 3.3, 9.2, 49.6